Calculated reactions, lowest barriers found (gas phase, no zero-point energy; relative to separate molecules; products in contact)

product, reaction energy, barrier (kcal/mol)

ClC1=CPCO1.S=C=CN(S)S
S=C1[C@@H](N(S)S)[C@]2(Cl)OCP[C@H]12	-34.0 ± 0.8	10.3 ± 0.8  ([2+2] cycloaddition)
ClC1=[O+]CP=C1.[S-]/C=C\N(S)S	-1.3 ± 2.2	15.8 ± 2.2  (hydrogen transfer between molecules)